Loss of methanethiol, calculated (gas phase, electronic energies; products apart; closed-shell steps only; from a machine-learned potential, ±0.6 kcal/mol)

barrier, reaction energy in kcal/mol
- CSCC(NO)C(C)C → C=C(NO)C(C)C.CS: 78.1, 20.6
- CSC(F)C1=C(O)CCC1 → CS.O=C1CCC/C1=C/F: 38.6, 18.2
- CSC1(CCl)CC(=S)NO1 → CS.S=C1C/C(=C\Cl)ON1: 68.2, 25.7
- C=C(C)C(P)CSC → C=C(C)C(=C)P.CS: 70.2, 19.5
- CSSC(Cl)SC → CS.CSC(=S)Cl: 66.9, 15.7
- CSSC1CN(C)C1=O → CN1CC(=S)C1=O.CS: 68.3, 32.2
- CP(C#CCN)CS → CP=C=C=CN.CS: 84.8, 25.9